Loss of methanethiol, calculated (electronic energies, gas phase; products apart; closed-shell steps only; from a machine-learned potential, ±0.03 eV)

(reaction energy; eV)
COC#CC(O)SC | COC#CC=O.CS | 0.53
CS[C@H]1CC[C@@H](OC(F)(F)F)C1 | CS.FC(F)(F)OC1C=CCC1 | 0.93
C#C[C@H]1CC[C@H](SC)C1 | C#CC1CC=CC1.CS | 0.97
C=CC(C)(S)CS | C=CC(C)=S.CS | 0.72